Computed reactions, easiest found (gas phase, no zero-point energy; products apart; closed-shell steps only)

**CCO/C(C)=C(/Cl)CN**

| product | reaction energy (kcal/mol) | barrier (kcal/mol) | kind |
|---|---|---|---|
| C=C.CC(=O)C(Cl)CN | +5 ± 1 | 46 ± 1 | loss of ethylene |
| C=N.CCO/C(C)=C/Cl | +22 ± 1 | 102 ± 1 |  |


**C[C@@]1(OCO)CC[C@@H](O)OC1**

| product | reaction energy (kcal/mol) | barrier (kcal/mol) | kind |
|---|---|---|---|
| C=O.C[C@@]1(O)CC[C@@H](O)OC1 | +12 ± 1 | 47 ± 1 | loss of formaldehyde |
| CC(CO)(CCC=O)OCO | +11 ± 1 | 48 ± 1 |  |
| C=C1CCC(O)OC1.OCO | +16 ± 1 | 69 ± 1 |  |
| CCC(C)(COC=O)OCO | -3 ± 1 | 82 ± 1 |  |
| C[C@H]1CO[C@H](O)C[C@H]1OCO | 0 ± 1 | 93 ± 1 |  |


**CC(O)(S)C/C(P)=C(/F)Br**

| product | reaction energy (kcal/mol) | barrier (kcal/mol) | kind |
|---|---|---|---|
| CC(=S)C/C(P)=C(/F)Br.O | +12 ± 1 | 39 ± 1 | loss of water |
| CC(=O)C/C(P)=C(/F)Br.S | +9 ± 1 | 47 ± 1 | loss of hydrogen sulfide |
| C/C(P)=C(/F)Br.CC(O)=S | +7 ± 1 | 73 ± 1 |  |


**C=C(C#CC(F)=S)CC**

| product | reaction energy (kcal/mol) | barrier (kcal/mol) | kind |
|---|---|---|---|
| CCC1=C=C=C(F)SC1 | +35 ± 1 | 44 ± 1 | ring closure (ring of 6) |
| C=C(CC)C(F)=C=C=S | -1 ± 1 | 59 ± 1 | [1,3] shift of a group |
| CC1(C#CC(F)=S)CC1 | +7 ± 1 | 75 ± 2 |  |


**C=CC#CC(F)(S)CC#N**

| product | reaction energy (kcal/mol) | barrier (kcal/mol) | kind |
|---|---|---|---|
| C=CC#CC(=S)CC#N.F | +6 ± 1 | 47 ± 1 | loss of hydrogen fluoride |
| C=C=N.C=CC#CC(F)=S | +39 ± 1 | 52 ± 1 |  |
| C=C=NC(=C=C(F)S)C=C | +30 ± 1 | 52 ± 1 | [3,3] sigmatropic shift |
| C=CC#C/C(S)=C\C#N.F | +5 ± 1 | 53 ± 1 | loss of hydrogen fluoride |
| C=C/C=C1/SC1(F)CC#N | -12 ± 1 | 64 ± 1 |  |
| C=C=C=C=C(F)CC#N.S | +38 ± 1 | 73 ± 2 | loss of hydrogen sulfide |
| CC=C=C1[C@@H](C#N)[C@@]1(F)S | +18 ± 1 | 74 ± 1 |  |


**C=C(OC)[C@@H](C)[C@H](F)C(C)C**

| product | reaction energy (kcal/mol) | barrier (kcal/mol) | kind |
|---|---|---|---|
| C=C(OC)/C(C)=C\C(C)C.F | +16 ± 1 | 60 ± 1 | loss of hydrogen fluoride |
| C/C=C(/C)OC.CC(C)=CF | +28 ± 1 | 65 ± 1 |  |
| C=C=C(C)C(F)C(C)C.CO | +34 ± 1 | 84 ± 1 | loss of methanol |
| C#C[C@@H](C)[C@H](F)C(C)C.CO | +35 ± 1 | 85 ± 1 | loss of methanol |
| CO[C@@]1(C)[C@@H](C)[C@H](F)C1(C)C | +5 ± 1 | 97 ± 1 |  |


**P[C@@H]1C[C@]12CO2**

| product | reaction energy (kcal/mol) | barrier (kcal/mol) | kind |
|---|---|---|---|
| O=C1CC(P)C1 | -39 ± 1 | 43 ± 2 |  |
| P=CCC1CO1 | -16 ± 1 | 51 ± 1 |  |
| OCC1=C(P)C1 | 0 ± 1 | 73 ± 1 |  |
| OCC1=CC1P | +5 ± 1 | 76 ± 1 |  |


**CCO[C@@H](N)[C@@H](C)CC**

| product | reaction energy (kcal/mol) | barrier (kcal/mol) | kind |
|---|---|---|---|
| CCC(C)C=N.CCO | +17 ± 1 | 57 ± 1 | loss of ethanol |


**NCOCBr**

| product | reaction energy (kcal/mol) | barrier (kcal/mol) | kind |
|---|---|---|---|
| C=O.NCBr | +13 ± 1 | 37 ± 1 | loss of formaldehyde |


**C=C(C)/C=C(\N)C(C)C**

| product | reaction energy (kcal/mol) | barrier (kcal/mol) | kind |
|---|---|---|---|
| CC(C)=CC(=N)C(C)C | -2 ± 1 | 29 ± 1 | [1,5] hydrogen shift |
| CC1=CC(N)(C(C)C)C1 | +12 ± 1 | 54 ± 1 | ring closure (ring of 4) |
| CC(C)=CC(N)=C(C)C | 0 ± 1 | 77 ± 1 |  |


**C[C@@H](S)[C@@H](C#N)[C@@H](S)CS**

| product | reaction energy (kcal/mol) | barrier (kcal/mol) | kind |
|---|---|---|---|
| C[C@@H](S)[C@H]1C(=N)SC[C@@H]1S | -8 ± 1 | 57 ± 1 |  |
| CC(S)C=C=N.S=CCS | +47 ± 1 | 58 ± 1 |  |
| C[C@@H](S)[C@H]1[C]NS[C@H]1CS | +39 ± 1 | 63 ± 1 |  |
| C[C@H]1SC(=N)[C@H]1[C@@H](S)CS | +3 ± 1 | 65 ± 1 |  |
| C=C(S)[C@H](C#N)[C@@H](C)S.S | +20 ± 1 | 73 ± 1 | loss of hydrogen sulfide |
| C[C@@H](S)[C@@H](C#N)/C=C\S.S | +19 ± 1 | 74 ± 1 | loss of hydrogen sulfide |
| C=C[C@@H](C#N)[C@@H](S)CS.S | +23 ± 1 | 76 ± 2 | loss of hydrogen sulfide |
| CC(S)CC#N.S=CCS | +20 ± 1 | 83 ± 1 |  |
| CC=S.N#CCC(S)CS | +21 ± 1 | 87 ± 1 |  |


**C=C(C)C1(Cl)OC=C1CF**

| product | reaction energy (kcal/mol) | barrier (kcal/mol) | kind |
|---|---|---|---|
| C=C(C)/C(Cl)=C(\C=O)CF | -23 ± 1 | 20 ± 1 | ring opening |
| C#CCF.C=C(C)C(=O)Cl | +7 ± 1 | 70 ± 1 | retro-[2+2] cycloaddition |
| C#CC.FCC1=C(Cl)OC1 | +42 ± 1 | 83 ± 1 |  |